Lowest calculated barriers found (gas phase, electronic energies; reactants and products apart; closed-shell steps only; from a machine-learned potential)

Start: CCO.O=CCO
  CCOC(O)CO   activation energy 31.7 ± 0.3 kcal/mol, reaction energy -16.1 ± 0.3 kcal/mol  (addition)


Start: CCCO.N
  CCCN.O   activation energy 82.7 ± 0.4 kcal/mol, reaction energy -2.7 ± 0.3 kcal/mol


Start: C=C[C@@]1(C)SC=C[C@]1(S)Br
  Br.C=CC1(C)SC=CC1=S   activation energy 22.5 ± 0.7 kcal/mol, reaction energy 4.0 ± 0.8 kcal/mol  (loss of hydrogen bromide)
  C/C=C(/C)S/C=C\C(=S)Br   activation energy 38.2 ± 0.7 kcal/mol, reaction energy 5.7 ± 0.7 kcal/mol
  C/C=C(\C)S/C=C\C(=S)Br   activation energy 41.9 ± 0.7 kcal/mol, reaction energy 9.4 ± 0.7 kcal/mol
  C[C@H]1S[C@]2(Br)C=CS[C@]12C   activation energy 50.6 ± 2.1 kcal/mol, reaction energy -13.3 ± 0.7 kcal/mol
  C[C@@]12CCS[C@]1(Br)C=CS2   activation energy 56.2 ± 2.1 kcal/mol, reaction energy -23.3 ± 0.7 kcal/mol
  C=CC(=C)C(S)(Br)/C=C\S   activation energy 57.3 ± 2.1 kcal/mol, reaction energy 21.6 ± 0.7 kcal/mol
  CC1=CC[C@H](C=S)[C@]1(S)Br   activation energy 59.8 ± 2.1 kcal/mol, reaction energy -3.9 ± 0.7 kcal/mol  ([3,3] sigmatropic shift)
  CC1=CCC(/C=C(/S)Br)S1   activation energy 63.1 ± 2.1 kcal/mol, reaction energy -4.6 ± 0.7 kcal/mol  ([3,3] sigmatropic shift)


Start: CC(=S)OCc1ccc(C#N)cc1
  CC=S.N#Cc1ccc(C=O)cc1   activation energy 66.7 ± 0.9 kcal/mol, reaction energy 20.2 ± 0.9 kcal/mol


Start: CC(C)(C)CO.CO
  COCC(C)(C)C.O   activation energy 72.6 ± 0.4 kcal/mol, reaction energy -5.2 ± 0.3 kcal/mol
  CC(C)(C)CCO.O   activation energy 100.6 ± 2.0 kcal/mol, reaction energy -12.7 ± 0.3 kcal/mol


Start: NB1CNCCP1
  NBCNCC=P   activation energy 62.2 ± 0.5 kcal/mol, reaction energy 29.4 ± 0.5 kcal/mol
  [NH3+][B-]1=PCCNC1   activation energy 63.4 ± 0.5 kcal/mol, reaction energy 34.4 ± 0.5 kcal/mol  ([1,3] hydrogen shift)
  C=NCCPBN   activation energy 64.8 ± 0.5 kcal/mol, reaction energy 20.8 ± 0.5 kcal/mol
  N[B-]1=[PH]=CC[NH2+]C1   activation energy 66.4 ± 0.5 kcal/mol, reaction energy 61.6 ± 0.5 kcal/mol  (hydrogen shift)
  C[NH+]1CCP=[B-]1N   activation energy 71.9 ± 0.5 kcal/mol, reaction energy 9.6 ± 0.5 kcal/mol
  N=BCNCCP   activation energy 74.6 ± 0.5 kcal/mol, reaction energy 33.3 ± 0.5 kcal/mol
  C=[NH+]C/[B-](N)=P\C   activation energy 79.9 ± 0.5 kcal/mol, reaction energy 49.7 ± 0.5 kcal/mol
  C=NCB(N)PC   activation energy 105.7 ± 0.6 kcal/mol, reaction energy 12.7 ± 0.5 kcal/mol


Start: CC(N)(CO)OC(=O)O
  CC(=N)CO.O=C(O)O   activation energy 14.2 ± 0.6 kcal/mol, reaction energy 14.7 ± 0.7 kcal/mol
  C/C(N)=C\O.O=C(O)O   activation energy 35.4 ± 0.6 kcal/mol, reaction energy 22.0 ± 0.6 kcal/mol
  CC(N)(O)CO.O=C=O   activation energy 46.6 ± 0.6 kcal/mol, reaction energy -0.6 ± 0.6 kcal/mol  (loss of carbon dioxide)
  CC1(N)COC(O)(O)O1   activation energy 46.9 ± 0.6 kcal/mol, reaction energy 9.7 ± 0.6 kcal/mol
  CC1(N)COC(=O)O1.O   activation energy 56.0 ± 0.6 kcal/mol, reaction energy 6.5 ± 0.6 kcal/mol  (loss of water)


Start: C=CCO.C=P(C)(C)C
  C=CCOP(C)(C)(C)C   activation energy 6.1 ± 0.7 kcal/mol, reaction energy -22.8 ± 0.6 kcal/mol  (addition)